Calculated reaction energies (gas phase, no zero-point energy; products apart; ±0.6 kcal/mol)

reactant: S=CC1CC=N1
product: C=C/N=C\C=S
reaction energy: -5.6 kcal/mol

reactant: S=CC1CC=N1
product: C=C/N=C/C=S
reaction energy: -10.7 kcal/mol

reactant: S=CC1CC=N1
product: S[C@H]1[C@H]2C=CN12
reaction energy: 28.6 kcal/mol

reactant: S=CC1CC=N1
product: S=C1C2CCN12
reaction energy: 18.0 kcal/mol

---

reactant: C[C@]12C[C@H](CCO1)N2
product: CC1=NC(CCO)C1
reaction energy: 2.5 kcal/mol

reactant: C[C@]12C[C@H](CCO1)N2
product: CC1=CC(CCO)N1
reaction energy: 15.1 kcal/mol

reactant: C[C@]12C[C@H](CCO1)N2
product: C=C1CC(CCO)N1
reaction energy: 11.0 kcal/mol

reactant: C[C@]12C[C@H](CCO1)N2
product: C=CCCOC(C)=N
reaction energy: -5.5 kcal/mol

reactant: C[C@]12C[C@H](CCO1)N2
product: C=C(C)OCCC=N
reaction energy: 3.8 kcal/mol

reactant: C[C@]12C[C@H](CCO1)N2
product: CC1(N)CC=CCO1
reaction energy: -13.6 kcal/mol

reactant: C[C@]12C[C@H](CCO1)N2
product: C=C[C@H]1C[C@@](C)(O)N1
reaction energy: 3.5 kcal/mol

---

reactant: C=NC(C)C(=C=S)CN
product: C/C=N/C.NC=C=C=S
reaction energy: 17.7 kcal/mol

reactant: C=NC(C)C(=C=S)CN
product: C=N.C=NC(C)C=C=S
reaction energy: 24.4 kcal/mol

---

reactant: C/C=C(P)\C(=C/O)ON
product: CC/C(P)=C(\C=O)ON
reaction energy: -8.8 kcal/mol

reactant: C/C=C(P)\C(=C/O)ON
product: C=C/C(P)=C(\CO)ON
reaction energy: 1.1 kcal/mol

reactant: C/C=C(P)\C(=C/O)ON
product: CC/C(P)=C(/C=O)ON
reaction energy: -9.2 kcal/mol

reactant: C/C=C(P)\C(=C/O)ON
product: CC=C=C(C=O)ON.P
reaction energy: 29.1 kcal/mol

---

reactant: CCN[C@](C)(O)[C@H](C)CC
product: CC/N=C(\C)C(C)CC.O
reaction energy: 9.7 kcal/mol

reactant: CCN[C@](C)(O)[C@H](C)CC
product: C.CCNC(=O)C(C)CC
reaction energy: -9.4 kcal/mol

---

reactant: C[C@H]1N[C@@]1(O)F
product: CC(N)C(=O)F
reaction energy: -29.8 kcal/mol

reactant: C[C@H]1N[C@@]1(O)F
product: CC1NC1=O.F
reaction energy: 12.0 kcal/mol

reactant: C[C@H]1N[C@@]1(O)F
product: C[CH-]/[NH+]=C(\O)F
reaction energy: 32.8 kcal/mol

reactant: C[C@H]1N[C@@]1(O)F
product: C=CC(N)(O)F
reaction energy: -16.7 kcal/mol

reactant: C[C@H]1N[C@@]1(O)F
product: CCNC(=O)F
reaction energy: -39.9 kcal/mol

reactant: C[C@H]1N[C@@]1(O)F
product: C=C.N=C(O)F
reaction energy: 0.6 kcal/mol

---

reactant: Cl[N+]12[C-]3[S+]4[C-]1C342
product: ClN1C23[C-]4[S+]2C413
reaction energy: -35.3 kcal/mol

reactant: Cl[N+]12[C-]3[S+]4[C-]1C342
product: ClN1[C]C12[C]S2
reaction energy: -35.1 kcal/mol

---

reactant: CCC1(CC)NN=CO1
product: CCC(CC)=[NH+]/N=C\[O-]
reaction energy: 3.2 kcal/mol

reactant: CCC1(CC)NN=CO1
product: CCC1(CC)[N-][NH+]=CO1
reaction energy: 29.3 kcal/mol

reactant: CCC1(CC)NN=CO1
product: [C-]#[N+]NC(O)(CC)CC
reaction energy: 26.3 kcal/mol

---

reactant: Cc1c[nH]c(Br)c1C
product: CC1=C(C)C(Br)=NC1
reaction energy: 7.2 kcal/mol

reactant: Cc1c[nH]c(Br)c1C
product: CC1=C(C)C(Br)N=C1
reaction energy: 10.3 kcal/mol

---

reactant: C/C=N/C#CC[SiH3]
product: CCN=C=C1C[SiH2]1
reaction energy: 5.1 kcal/mol

reactant: C/C=N/C#CC[SiH3]
product: C/C=N\[C]C1C[SiH2]1
reaction energy: 21.6 kcal/mol

reactant: C/C=N/C#CC[SiH3]
product: C=CNC#CC[SiH3]
reaction energy: 5.0 kcal/mol

reactant: C/C=N/C#CC[SiH3]
product: CCN=C=C=C[SiH3]
reaction energy: 8.3 kcal/mol

---

reactant: CCOC1(O)ONCCS1
product: CCOC(=O)ONCCS
reaction energy: -13.3 kcal/mol

reactant: CCOC1(O)ONCCS1
product: CCOC(=O)SCCNO
reaction energy: -13.1 kcal/mol

reactant: CCOC1(O)ONCCS1
product: CCO.O=C1ONCCS1
reaction energy: 3.0 kcal/mol

reactant: CCOC1(O)ONCCS1
product: CCOC(O)(O)SCC=N
reaction energy: -31.4 kcal/mol

reactant: CCOC1(O)ONCCS1
product: CCO[C@]1(O)O[C@@H](N)CS1
reaction energy: -40.5 kcal/mol

---

reactant: CC1(C)CNON1
product: C=N.CC(C)=[NH+][O-]
reaction energy: -0.2 kcal/mol

reactant: CC1(C)CNON1
product: CC(C)(N)/C=[NH+]\[O-]
reaction energy: -22.8 kcal/mol

reactant: CC1(C)CNON1
product: C=C(C)CNON
reaction energy: 18.6 kcal/mol